Loss of hydrogen fluoride, calculated barrier and reaction energy (gas phase, no zero-point energy; products apart; closed-shell steps only; machine-learned potential, ±0.03 eV)

barrier, reaction energy in eV
- CCC1(F)CCC(=O)CS1 → C/C=C1/CCC(=O)CS1.F: 2.24, +0.62
- B[C@@H](C)[C@H](O)CCF → B[C@@H](C)[C@H](O)C=C.F: 2.89, +0.73
- C=CC(=C=O)N(CC)CCF → C=CC(=C=O)N(C=C)CC.F: 2.86, +0.28
- COCC(C)(F)C(C)C → CO/C=C(\C)C(C)C.F: 2.56, +0.60
- CC1=C(F)C(N)NC1 → CC1=CC(=N)NC1.F: 2.94, -0.40
- C=CC(NN(C)S)C(=O)F → C=C/C(C=O)=N\N(C)S.F: 2.31, +0.67
- CCC(C)(Cl)/C(C)=C(\C)F → C=C=C(C)C(C)(Cl)CC.F: 3.01, +0.97
- NN1CCN(F)C1 → F.NN1CC=NC1: 1.88, -1.51